Calculated reaction path (gas phase, no zero-point energy; from a machine-learned potential, ±0.017 eV)

C#CC/C=C/C → C=CC1CC1=C

Start (Å)
C -0.171 0.388 0.069
C -0.901 -0.581 0.617
C -2.330 -0.858 0.276
C 1.263 0.660 0.428
C 2.150 0.586 -0.735
C 2.862 0.525 -1.705
H -0.610 1.033 -0.686
H -0.440 -1.222 1.363
H -2.973 -0.728 1.147
H -2.680 -0.193 -0.511
H -2.455 -1.886 -0.064
H 1.355 1.655 0.869
H 1.595 -0.055 1.182
H 3.498 0.470 -2.553

Saddle point (Å), 2.40 eV above the start
C -0.328 0.904 0.629
C -0.804 -0.371 0.814
C -1.471 -0.990 -0.262
C 1.128 1.186 0.778
C 1.358 0.399 -0.455
C 1.007 -0.474 -1.307
H -0.830 1.517 -0.112
H -0.288 -1.011 1.524
H -1.823 -2.010 -0.167
H -2.062 -0.362 -0.919
H -0.248 -0.966 -1.043
H 1.426 2.227 0.707
H 1.596 0.709 1.635
H 1.505 -0.963 -2.125

Product (Å), 0.22 eV from the start
C -0.242 0.499 -0.010
C -0.933 -0.599 0.689
C -2.258 -0.718 0.778
C 1.105 1.008 0.552
C 1.039 0.234 -0.683
C 1.659 -0.366 -1.681
H -0.884 1.255 -0.447
H -0.293 -1.349 1.143
H -2.713 -1.546 1.299
H -2.918 0.012 0.326
H 1.102 -0.914 -2.429
H 1.291 2.072 0.494
H 1.475 0.525 1.447
H 2.734 -0.321 -1.781

Changing bonds at start, saddle and product (Å; atoms numbered as listed): C3–H11 1.09, 1.45, 4.65; C1–C5 2.46, 2.07, 1.47; C6–H11 6.07, 1.37, 1.08


C=CC(O)CCC(=C)CC → C/C=C1/CCCC(O)CC1

Start (Å)
C 0.505 2.504 0.337
C -0.195 2.114 -0.725
C -1.462 1.308 -0.720
O -1.442 0.534 -1.921
C -1.720 0.440 0.511
C -0.965 -0.894 0.593
C 0.527 -0.800 0.789
C 1.053 -0.701 2.012
C 1.393 -0.879 -0.437
C 1.493 -2.309 -0.970
H 1.380 3.126 0.220
H 0.244 2.206 1.342
H 0.115 2.428 -1.716
H -2.288 2.028 -0.789
H -2.312 0.149 -2.042
H -1.532 1.030 1.410
H -2.789 0.206 0.523
H -1.395 -1.450 1.427
H -1.177 -1.466 -0.312
H 2.122 -0.621 2.159
H 0.428 -0.694 2.898
H 0.983 -0.238 -1.217
H 2.390 -0.507 -0.199
H 0.510 -2.705 -1.227
H 2.108 -2.344 -1.868
H 1.935 -2.968 -0.223

Saddle point (Å), 1.82 eV above the start
C 0.586 1.923 0.696
C 0.161 1.511 -0.575
C -1.244 0.957 -0.707
O -1.275 0.175 -1.904
C -1.684 0.134 0.515
C -0.839 -1.102 0.886
C 0.644 -0.806 0.890
C 1.122 0.150 1.773
C 1.326 -0.898 -0.348
C 1.045 -1.935 -1.409
H 1.484 2.522 0.762
H -0.139 2.120 1.470
H 0.563 1.998 -1.456
H -1.951 1.788 -0.819
H -2.192 -0.031 -2.097
H -1.731 0.809 1.371
H -2.713 -0.192 0.339
H -1.160 -1.441 1.873
H -1.054 -1.912 0.191
H 2.186 0.342 1.809
H 0.589 0.340 2.697
H 0.851 0.265 -0.757
H 2.381 -0.629 -0.279
H -0.017 -2.046 -1.601
H 1.513 -1.642 -2.348
H 1.456 -2.902 -1.119

Product (Å), -0.94 eV from the start
C 0.729 1.865 0.447
C -0.070 1.653 -0.834
C -1.529 1.292 -0.633
O -2.010 0.939 -1.931
C -1.747 0.152 0.359
C -0.770 -1.007 0.194
C 0.660 -0.684 0.590
C 0.897 0.604 1.331
C 1.681 -1.500 0.303
C 1.590 -2.808 -0.421
H 1.720 2.211 0.153
H 0.286 2.672 1.036
H -0.025 2.554 -1.448
H -2.074 2.173 -0.273
H -2.956 0.793 -1.869
H -1.699 0.549 1.373
H -2.769 -0.216 0.229
H -1.121 -1.849 0.798
H -0.801 -1.342 -0.846
H 1.904 0.591 1.747
H 0.217 0.658 2.182
H 0.390 0.855 -1.419
H 2.674 -1.199 0.621
H 0.561 -3.118 -0.581
H 2.080 -2.751 -1.395
H 2.094 -3.594 0.143

Bond lengths, start to saddle to product (Å; atoms in order): C9–H22 1.09, 1.32, 3.19; C1–C8 3.66, 2.14, 1.55; C2–H22 2.68, 1.44, 1.09


C=C=CC(N)(N=C)C(=C)Br → C#CCC/N=C(/N)C(=C)Br ([3,3] sigmatropic shift)

Start (Å)
C -3.035 -0.228 0.219
C -1.923 0.316 -0.197
C -0.815 0.870 -0.611
C 0.540 0.684 0.047
N 1.182 1.986 0.049
N 0.324 0.225 1.429
C 0.386 -1.014 1.695
C 1.386 -0.269 -0.781
C 0.968 -1.050 -1.772
Br 3.211 -0.380 -0.251
H -3.358 -1.189 -0.156
H -3.657 0.270 0.950
H -0.815 1.529 -1.471
H 2.110 1.901 0.447
H 0.653 2.586 0.674
H 0.617 -1.787 0.961
H 0.197 -1.324 2.717
H 1.645 -1.714 -2.286
H -0.067 -1.017 -2.079

Saddle point (Å), 1.30 eV above the start
C -2.164 -0.613 0.639
C -1.885 0.224 -0.431
C -0.941 0.979 -0.823
C 0.563 0.759 0.087
N 1.141 2.071 0.062
N 0.154 0.343 1.330
C -0.494 -0.838 1.360
C 1.356 -0.221 -0.750
C 0.954 -1.001 -1.748
Br 3.161 -0.399 -0.152
H -2.470 -1.632 0.426
H -2.739 -0.156 1.438
H -0.790 1.764 -1.541
H 2.150 2.018 0.034
H 0.874 2.539 0.919
H -0.155 -1.639 0.697
H -0.746 -1.175 2.360
H 1.634 -1.700 -2.210
H -0.058 -0.932 -2.116

Product (Å), -0.52 eV from the start
C -2.157 -0.546 0.544
C -2.195 0.082 -0.776
C -2.221 0.597 -1.866
C 1.064 0.670 0.636
N 1.664 1.892 0.849
N -0.022 0.391 1.242
C -0.732 -0.846 1.018
C 1.779 -0.191 -0.351
C 1.310 -0.581 -1.529
Br 3.520 -0.722 0.209
H -2.732 -1.471 0.516
H -2.629 0.120 1.266
H -2.255 1.059 -2.822
H 2.659 1.929 0.708
H 1.335 2.366 1.674
H -0.241 -1.519 0.312
H -0.807 -1.362 1.977
H 1.893 -1.205 -2.190
H 0.319 -0.268 -1.831

Bond lengths, start to saddle to product (Å; atoms in order): C3–C4 1.52, 1.77, 4.13; C1–C7 3.81, 1.83, 1.53